Lowest calculated barriers found (electronic energies, gas phase; products apart; closed-shell steps only; machine-learned potential, ±0.7 kcal/mol)

Reactant: CC(C)O[C@H](O)[C@@H](Br)CN
Product: CC(C)O.NCC(Br)C=O
Barrier: 47 kcal/mol
Reaction energy: +16 kcal/mol

Reactant: CC(C)O[C@H](O)[C@@H](Br)CN
Product: Br.CC(C)OC(O)/C=C/N
Barrier: 54 kcal/mol
Reaction energy: +19 kcal/mol

Reactant: CC(C)O[C@H](O)[C@@H](Br)CN
Product: CC(C)OC(O)[C-](Br)C[NH3+]
Barrier: 66 kcal/mol
Reaction energy: +61 kcal/mol

Reactant: CC(C)O[C@H](O)[C@@H](Br)CN
Product: C=CC.NCC(Br)C(O)O
Barrier: 67 kcal/mol
Reaction energy: +17 kcal/mol

Reactant: CC(C)O[C@H](O)[C@@H](Br)CN
Product: C=N.CC(C)OC(O)CBr
Barrier: 97 kcal/mol
Reaction energy: +24 kcal/mol

* * *

Reactant: CC/C=C/C(C)N(C)O
Product: CC/C=C/C(C)=N/C.O
Barrier: 61 kcal/mol
Reaction energy: -27 kcal/mol

Reactant: CC/C=C/C(C)N(C)O
Product: CC[C@H]1C[C@H](C)N(O)C1
Barrier: 110 kcal/mol
Reaction energy: -19 kcal/mol